[4+2] cycloaddition, calculated barrier and reaction energy (gas phase, no zero-point energy; relative to separate molecules)

barrier, reaction energy in eV
- C=CO.CC(=O)c1ccccn1 → CC(=O)[C@]12C=C[C@H](C=N1)[C@@H](O)C2: 1.42 ± 0.04, -0.08 ± 0.04
- C=COC.O=Cc1ccccn1 → CO[C@H]1C[C@@H]2C=CC=NC2=CO1: 1.41 ± 0.04, -0.13 ± 0.04
- C=COC.NCc1ccccn1 → CO[C@H]1CN2C=C[C@H]1C=C2CN: 2.12 ± 0.04, 0.70 ± 0.04
- C=COC.CC(=O)Oc1ccccn1 → CO[C@H]1C[C@H]2C=C[C@]1(OC(C)=O)N=C2: 1.45 ± 0.04, -0.08 ± 0.04
- C=COC.O=Cc1ccccn1 → CO[C@H]1C[C@]2(C=O)C=C[C@H]1C=N2: 1.42 ± 0.04, -0.02 ± 0.04
- C#N.COc1ccccn1 → CO[C@]12C=C[C@H](C=N1)N=C2: 1.94 ± 0.03, 1.02 ± 0.03
- c1ccncc1.c1ccoc1 → C1=C[C@H]2[C@@H]3C=C[C@@H](N=C3)[C@H]2O1: 1.64 ± 0.03, 0.44 ± 0.03
- C=CC(=C)C.Cc1ccccn1 → CC1=CC[C@H]2C=CC=N[C@@]2(C)C1: 1.62 ± 0.04, -0.46 ± 0.04
- C1=CCC=C1.FC(F)c1ccccn1 → FC(F)C1=C[C@H]2C=CN1[C@@H]1C=CC[C@H]21: 1.57 ± 0.04, 0.61 ± 0.04
- C#CCc1ccccn1.C#N → C#CCC1=N[C@H]2C=C[C@@H]1C=N2: 1.68 ± 0.03, 0.64 ± 0.03
- C=CC=C.C=CCc1ccccn1 → C1=CCC(Cc2ccccn2)CC1: 1.18 ± 0.04, -1.92 ± 0.04
- C=CC=C.O=C(O)c1ccccn1 → C=C[C@H]1COC(O)=C2N=CC=C[C@@H]21: 2.32 ± 0.04, 0.81 ± 0.04
- C=P.FC(F)(F)c1ccccn1 → FC(F)(F)C1=CC2C=CN1PC2: 1.17 ± 0.04, -0.11 ± 0.04
- C=CC(=C)C.c1ccncc1 → CC1=CC[C@H]2C=CN=C[C@H]2C1: 1.64 ± 0.04, -0.46 ± 0.03
- C1=CCC=C1.CC(=O)c1ccccn1 → CC(=O)C1=C[C@H]2[C@@H](C=N1)[C@H]1C=C[C@@H]2C1: 1.34 ± 0.05, 0.16 ± 0.04
- C=CO.CC(=O)c1ccccn1 → CC(=O)C1=N[C@H]2C=C[C@@H]1[C@@H](O)C2: 1.39 ± 0.04, -0.21 ± 0.04
- O=CO.c1ccncc1 → O[C@H]1O[C@@H]2C=C[C@H]1C=N2: 2.07 ± 0.03, 1.27 ± 0.03
- C=CCc1ccccn1.c1ccoc1 → C=CCC1=N[C@H]2C=C[C@@H]1[C@H]1C=CO[C@H]12: 1.62 ± 0.04, 0.33 ± 0.04
- C#N.c1ccc(C2CO2)nc1 → C1=C[C@H]2N=C[C@@H]1N=C2[C@H]1CO1: 1.77 ± 0.03, 0.68 ± 0.03
- Brc1ccccn1.C=CO → O[C@H]1C[C@@H]2C=C[C@@]1(Br)N=C2: 1.47 ± 0.03, -0.11 ± 0.03
- C=P.c1ccncc1 → C1=CN2C=CC1CP2: 1.22 ± 0.03, -0.01 ± 0.03
- c1cc[nH]c1.c1ccc(Oc2ccccn2)cc1 → C1=C[C@H]2[C@H]3C=C[C@](Oc4ccccc4)(N=C3)[C@H]2N1: 1.77 ± 0.06, 0.80 ± 0.06
- CC(=O)Nc1ccccn1.c1cc[nH]c1 → CC(=O)NC1=N[C@H]2C=C[C@@H]1[C@@H]1NC=C[C@@H]12: 1.78 ± 0.05, 0.75 ± 0.05
- C=P.c1ccc(C2CC2)nc1 → C1=CN2PCC1C=C2C1CC1: 1.27 ± 0.04, 0.05 ± 0.03
- C1=CCC=C1.FC(F)c1ccccn1 → FC(F)C1=C[C@H]2[C@@H](C=N1)[C@@H]1C=C[C@H]2C1: 1.30 ± 0.04, 0.12 ± 0.04